Calculated reaction path (gas phase, electronic energies; ±3 kJ/mol)

C=C(C)O/C(=N/CCN)NO → C=N.C=NC(=N)OC(=C)C.O

Reactant (Å):
C 0.55 -1.60 -2.80
C 0.13 -0.42 -2.35
C 0.62 0.92 -2.76
O -0.98 -0.42 -1.50
C -0.80 0.09 -0.25
N 0.34 0.26 0.25
C 0.55 0.89 1.53
C 1.23 -0.08 2.49
N 0.50 -1.32 2.75
N -2.09 0.40 0.24
O -2.30 -0.02 1.58
H 1.35 -1.64 -3.53
H 0.11 -2.52 -2.45
H -0.19 1.51 -3.18
H 1.02 1.46 -1.90
H 1.41 0.82 -3.50
H 1.22 1.74 1.37
H -0.37 1.28 1.98
H 2.20 -0.35 2.08
H 1.40 0.43 3.44
H -0.46 -1.10 3.00
H 0.45 -1.85 1.90
H -2.77 -0.09 -0.33
H -2.61 0.78 2.01

Transition state (Å), 249 kJ/mol above it:
C 1.30 -1.33 -2.54
C 0.57 -0.24 -2.33
C 0.84 1.12 -2.88
O -0.63 -0.38 -1.64
C -0.82 0.32 -0.48
N 0.28 0.80 0.12
C 0.17 1.13 1.41
C 0.83 -0.59 2.33
N -0.10 -1.16 3.11
N -2.03 0.42 -0.01
O -2.09 -1.01 1.51
H 2.19 -1.28 -3.15
H 1.00 -2.28 -2.12
H 0.00 1.44 -3.50
H 0.97 1.84 -2.08
H 1.74 1.10 -3.49
H 0.96 1.77 1.79
H -0.80 1.20 1.89
H 1.05 -1.11 1.41
H 1.65 -0.10 2.82
H -0.25 -0.71 4.00
H -1.00 -1.38 2.58
H -2.67 -0.09 -0.61
H -2.65 -0.35 1.94

Product (Å), at -55 kJ/mol:
C 0.71 -1.00 -1.59
C 0.09 0.09 -2.05
C 0.62 1.11 -2.98
O -1.25 0.30 -1.70
C -1.53 0.78 -0.47
N -0.47 1.48 0.13
C -0.42 1.45 1.40
C 1.94 -0.94 2.08
N 1.03 -1.20 2.93
N -2.68 0.69 0.06
O -1.15 -1.95 1.14
H 1.72 -1.20 -1.91
H 0.21 -1.68 -0.92
H -0.03 1.19 -3.85
H 0.63 2.08 -2.49
H 1.62 0.85 -3.31
H 0.34 2.02 1.91
H -1.13 0.88 2.00
H 1.66 -0.82 1.04
H 2.99 -0.85 2.34
H 1.41 -1.30 3.87
H -0.61 -1.72 1.91
H -3.30 0.18 -0.57
H -1.86 -1.31 1.13

Bond lengths, start to saddle to product (Å; atoms in order): C7-C8 1.53, 2.05, 3.43; N9-H22 1.01, 1.07, 1.99; N10-O11 1.42, 2.09, 3.24; O11-H22 3.31, 1.57, 0.97


CC1=C(C)SC(C)CC1 → C=C(C)C(C)=S.C=CC (retro-[4+2] cycloaddition)

Reactant (Å):
C 2.74 0.21 0.13
C 1.24 0.09 0.03
C 0.58 0.08 -1.13
C 1.21 0.11 -2.50
S -1.18 0.03 -1.29
C -1.72 0.31 0.41
C -3.19 -0.05 0.50
C -0.86 -0.51 1.36
C 0.58 -0.03 1.38
H 3.20 0.57 -0.79
H 3.00 0.91 0.93
H 3.19 -0.75 0.38
H 0.78 -0.67 -3.12
H 1.03 1.06 -3.00
H 2.28 -0.06 -2.46
H -1.58 1.37 0.63
H -3.56 0.16 1.51
H -3.79 0.52 -0.21
H -3.34 -1.11 0.29
H -1.28 -0.45 2.37
H -0.90 -1.56 1.05
H 0.64 0.94 1.89
H 1.18 -0.71 1.99

Transition state (Å), 231 kJ/mol above it:
C 2.33 -0.65 -0.05
C 1.28 0.43 0.07
C 0.49 0.77 -1.05
C 0.76 0.10 -2.37
S -0.84 1.77 -0.85
C -1.92 0.34 0.97
C -2.45 -0.71 0.03
C -0.94 0.04 1.90
C 0.96 0.95 1.31
H 3.06 -0.40 -0.83
H 2.87 -0.77 0.88
H 1.90 -1.61 -0.32
H 0.78 -0.98 -2.27
H -0.00 0.37 -3.10
H 1.73 0.40 -2.76
H -2.54 1.20 1.14
H -3.14 -1.37 0.56
H -2.98 -0.28 -0.81
H -1.63 -1.32 -0.36
H -0.88 0.61 2.81
H -0.54 -0.96 1.92
H 0.43 1.88 1.35
H 1.55 0.67 2.17

Product (Å), at 164 kJ/mol:
C 2.19 0.20 0.54
C 1.25 1.34 0.30
C 0.31 1.25 -0.85
C 0.58 0.16 -1.84
S -0.96 2.25 -1.06
C -1.77 -0.95 0.79
C -2.49 -1.29 -0.48
C -0.87 -1.74 1.38
C 1.27 2.43 1.08
H 2.87 0.05 -0.29
H 2.78 0.38 1.43
H 1.64 -0.73 0.68
H 0.49 -0.81 -1.35
H -0.12 0.21 -2.67
H 1.60 0.23 -2.22
H -2.02 -0.00 1.25
H -3.57 -1.35 -0.31
H -2.33 -0.51 -1.23
H -2.15 -2.24 -0.88
H -0.39 -1.45 2.30
H -0.60 -2.70 0.96
H 0.60 3.26 0.90
H 1.96 2.49 1.91

Bond lengths, start to saddle to product (Å; atoms in order): S5-C6 1.81, 2.55, 3.79; C8-C9 1.52, 2.19, 4.70